Calculated reactions (gas phase, no zero-point energy; relative to separate molecules; closed-shell steps only; machine-learned potential)

{"reactant": "CP(O)C(C)(Br)Br", "reactions_kcal_mol": [{"product": "CP(Br)C(C)(O)Br", "barrier": 47.5, "error": 0.5}, {"product": "Br.C=C(Br)P(C)O", "barrier": 48.6, "error": 0.5, "type": "loss of hydrogen bromide"}, {"product": "C=PC(C)(Br)Br.O", "barrier": 67.8, "error": 0.5, "type": "loss of water"}, {"product": "C.CC(Br)(Br)P=O", "barrier": 70.9, "error": 0.5, "type": "loss of methane"}, {"product": "CC(Br)Br.CP=O", "barrier": 75.7, "error": 0.5}]}

{"reactant": "C=COC.O=CO", "reactions_kcal_mol": [{"product": "COC(C)OC=O", "barrier": 22.9, "error": 0.3, "type": "addition"}, {"product": "C=COC(O)OC", "barrier": 66.4, "error": 0.3}, {"product": "CO/C=C\\C(O)O", "barrier": 74.1, "error": 0.3, "type": "addition"}]}

{"reactant": "C=C1OC(C)(N)CS1", "reactions_kcal_mol": [{"product": "CC(=N)CSC(C)=O", "barrier": 35.6, "error": 0.6}, {"product": "C=C(O)SCC(C)=N", "barrier": 40.2, "error": 0.6}, {"product": "C=C(N)CSC(C)=O", "barrier": 43.9, "error": 0.6}, {"product": "C=C(O)S/C=C(\\C)N", "barrier": 45.7, "error": 0.6}, {"product": "C=C(OC(C)=N)SC", "barrier": 88.2, "error": 0.6}]}

{"reactant": "C=CS(C)=O.P", "reactions_kcal_mol": [{"product": "C[S+](O)[CH-]CP", "barrier": 32.6, "error": 0.4, "type": "addition"}, {"product": "CS(=O)CCP", "barrier": 48.2, "error": 0.4, "type": "addition"}, {"product": "C=CSC.O=[PH3]", "barrier": 53.3, "error": 0.5, "type": "substitution at oxygen"}, {"product": "C[CH-][S+](C)OP", "barrier": 58.2, "error": 0.5, "type": "addition"}]}

{"reactant": "C1=CCC=C1.C=Cc1ccc(Cl)cc1", "reactions_kcal_mol": [{"product": "C=C[C@@]12C=CC(Cl)=C[C@@H]1[C@H]1C=C[C@@H]2C1", "barrier": 30.6, "error": 1.1, "type": "[4+2] cycloaddition"}, {"product": "C=Cc1ccc(Cl)c(C2C=CCC2)c1", "barrier": 49.5, "error": 1.0, "type": "addition"}, {"product": "C/C=C1/C=CC(Cl)=CC1C1=CCC=C1", "barrier": 59.2, "error": 1.0, "type": "addition"}]}

{"reactant": "CCC(=O)C1CC=C1O", "reactions_kcal_mol": [{"product": "CC/C(O)=C\\CC=C=O", "barrier": 27.4, "error": 0.4}, {"product": "C=C/C(O)=C/C(=O)CC", "barrier": 30.8, "error": 0.4, "type": "ring opening"}, {"product": "CC/C(O)=C/CC=C=O", "barrier": 42.4, "error": 0.4}, {"product": "CCC(=O)C1CCC1=O", "barrier": 67.5, "error": 0.4}, {"product": "CC[C@@]1(O)[C@@H]2C=C[C@@]21O", "barrier": 70.7, "error": 0.5}, {"product": "C/C=C(\\O)C1CC=C1O", "barrier": 73.6, "error": 0.4, "type": "[1,3] hydrogen shift"}, {"product": "CCC(=O)CCC=C=O", "barrier": 76.1, "error": 0.4}]}

{"reactant": "C=Cc1ccc(Cl)cc1.c1c[nH]cn1", "reactions_kcal_mol": [{"product": "ClC1=C[C@@H]2C(=CCN3C=CN[C@H]23)C=C1", "barrier": 40.7, "error": 1.0, "type": "[4+2] cycloaddition"}]}

{"reactant": "NCC(N)CC1CCC1", "reactions_kcal_mol": [{"product": "C=N.NCCC1CCC1", "barrier": 106.8, "error": 0.6}, {"product": "NC(N)CCC1CCC1", "barrier": 110.3, "error": 0.7}]}